Computed activation energies (gas phase, electronic energies; closed-shell steps only)

reactant: Cc1ccc(C(Cl)Cl)cc1
product: ClC(Cl)C1=C[C@H]2C[C@H]2C=C1
barrier: 361 ± 9 kJ/mol

reactant: C1=C(C2=NC2)CC1
product: C=CC(=C)C1=NC1
barrier: 148 ± 2 kJ/mol

reactant: C1=C(C2=NC2)CC1
product: [C-]#[N+]CC1=CCC1
barrier: 241 ± 2 kJ/mol

reactant: C1=C(C2=NC2)CC1
product: C1=C(C2=CN2)CC1
barrier: 265 ± 2 kJ/mol

reactant: C1=C(C2=NC2)CC1
product: CN=C=C1C=CC1
barrier: 338 ± 2 kJ/mol

reactant: C1=C(C2=NC2)CC1
product: C1=NC1=C1CCC1
barrier: 346 ± 2 kJ/mol

reactant: C1=C(C2=NC2)CC1
product: C1=C/C(=C2/CN2)C1
barrier: 353 ± 2 kJ/mol

reactant: C=CN(C)CC=N
product: C=CNC/C=N\C
barrier: 225 ± 3 kJ/mol

reactant: C=CN(C)CC=N
product: CC1N=CCN1C
barrier: 264 ± 2 kJ/mol

reactant: C=CN(C)CC=N
product: CC1C(=N)CN1C
barrier: 273 ± 2 kJ/mol

reactant: C=CN(C)CC=N
product: C=CN(C)/C=C/N
barrier: 276 ± 2 kJ/mol

reactant: C=CN(C)CC=N
product: CC1NC=CN1C
barrier: 277 ± 2 kJ/mol

reactant: C=CN(C)CC=N
product: CN1C=CNCC1
barrier: 312 ± 2 kJ/mol

reactant: C=CN(C)CC=N
product: CC1CN=CCN1
barrier: 358 ± 9 kJ/mol

reactant: C=CN(C)CC=N
product: CNC1CC=NC1
barrier: 364 ± 2 kJ/mol